Addition, calculated (gas phase, electronic energies; relative to separate molecules; closed-shell steps only; machine-learned potential)

reaction energy, barrier in kcal/mol
CC1N=CCS1.N#CC1C[SiH2]1 → C[C@@H]1N=C[C@@H](C(=N)[C@H]2C[SiH2]2)S1: -9.8 ± 0.8, 67.8 ± 2.1
C/N=C/NOC.C1CC2=C(O1)OO2 → C=N[C@@H](NOC)[C@]12CCO[C@H]1OO2: -65.3 ± 0.9, 18.1 ± 0.9
CN=C(F)F.[SiH3]C1=NC1 → CNC(F)(F)N1C=C1[SiH3]: 3.2 ± 0.6, 38.0 ± 0.7
CN(C)C(N)=O.SC1=CCCS1 → CN(C)[C@@H](N)O[C@@H]1CCSC1=S: 8.3 ± 0.8, 55.0 ± 1.0
CC1C=C(Cl)N1.FC1=CCN1 → C[C@@H]1C[C@@](Cl)([C@H]2CN=C2F)N1: -46.8 ± 0.8, 23.7 ± 0.8
C=CC1(C)NO1.OC(O)(O)CS → C[C@@H](SCC(O)(O)O)[C@@]1(C)NO1: -23.5 ± 0.8, 48.0 ± 0.9
C=C(S)C#CS.F[C@@]12B[C@@H]1C2 → F[C@]12C[C@H]1B2CC(S)=C=CS: -32.6 ± 0.8, 26.4 ± 0.8
CC(F)C=O.O=CC(O)Cl → C[C@@H](F)[C@H](O)O[C@H](Cl)C=O: -11.2 ± 0.7, 40.6 ± 0.7
C#CCCC#N.C/C(P)=C/N → C/C(=C/N)P/C=C\CCC#N: -39.1 ± 0.8, 52.1 ± 2.1
CC/C=C/N=N.CN1CCC1=S → CC[C@@H](/C=N\N)[C@H]1CN(C)C1=S: -25.6 ± 0.8, 63.5 ± 0.8